Isomers, calculated energies in kcal/mol (electronic energies, gas phase; best shapes found; from a machine-learned potential, ±0.6 kcal/mol)

| isomer | energy |
|---|---|
| C/C=C1/OC(O)C1=O | 0.0 |
| CC(C=O)C(O)=C=O | 1.1 |
| C[C@@H]1C(=C=O)O[C@H]1O | 17.5 |
| C=CC(O)OC#CO | 49.7 |

---

| isomer | energy |
|---|---|
| C=CC(=O)C1CC=NC1 | 0.0 |
| C=C=C(O)C1CC=NC1 | 25.4 |
| C=C=C1O[C@@H]2C[C@H]1CN2 | 26.4 |
| CC#COC1CC=CN1 | 40.6 |
| C=C=C1O[C@@H]2[CH-][C@H]1C[NH2+]2 | 90.0 |

---

| isomer | energy |
|---|---|
| NOC1(Cl)CC=NC1 | 0.0 |
| Cl[C@@]12CN[C@@H](C1)NO2 | 1.6 |
| NOC1(Cl)C=CNC1 | 5.2 |
| [O-][NH+]1C2CC1(Cl)CN2 | 29.8 |

---

| isomer | energy |
|---|---|
| C=C=C(CN)NC=S | 0.0 |
| C=C=C(CN)/N=C/S | 10.1 |
| CC1=C(CN)N1C=S | 39.8 |